Calculated reactions (gas phase, no zero-point energy; products apart; machine-learned potential)

reactant: CC1=C[C@H]2C[C@H]2[C@@:1]1([CH3:2])[Cl:3]
product: CC1=C[C@H]2C[C@H]2[C:1]1=[CH2:2].[ClH:3]
bonds: broken C1-Cl3, C2-H4; formed Cl3-H4
barrier: 37.5 ± 0.6 kcal/mol
reaction energy: 17.2 ± 0.6 kcal/mol

reactant: C[C:1]1=C[C@H:2]2C[C@H:3]2[C@@:4]1(C)[Cl:5]
product: C[C:1]1([Cl:5])C=[CH:2]C[CH:3]=[C:4]1C
bonds: broken C2-C3, C4-Cl5; formed C1-Cl5
barrier: 45.7 ± 2.1 kcal/mol
reaction energy: -10.2 ± 0.6 kcal/mol

reactant: CC1=C[C@H:1]2[CH2:2][C@H:3]2[C@@:4]1(C)Cl
product: CC(/C=[CH:1]\[CH:3]=[CH2:2])=[C:4](/C)Cl
bonds: broken C1-C2, C3-C4
barrier: 62.7 ± 2.1 kcal/mol
reaction energy: 10.0 ± 0.6 kcal/mol

reactant: CC1=C[C@H:1]2[CH2:2][C@H:3]2[C@@]1(C)Cl
product: CC1=C[C:1](=[CH2:2])[CH2:3]C1(C)Cl
bonds: broken C1-H4, C2-C3; formed C3-H4
barrier: 67.7 ± 2.1 kcal/mol
reaction energy: -11.0 ± 0.6 kcal/mol

reactant: C[C@]1(Cl)[C:1](C)=C[C@H:2]2[CH2:3][C@@H:4]12
product: C[C@]1(Cl)[C@H:1](C)C=[CH:2][CH:3]=[CH:4]1
bonds: broken C2-C4, C3-H5; formed C1-H5
barrier: 71.6 ± 0.7 kcal/mol
reaction energy: -8.4 ± 0.6 kcal/mol

reactant: CC1=C[C@H:1]2[CH2:2][C@H:3]2[C@@]1(C)Cl
product: CC1=C[CH:1]=[CH:2][CH2:3]C1(C)Cl
bonds: broken C1-C3, C2-H4; formed C3-H4
barrier: 96.7 ± 0.7 kcal/mol
reaction energy: -11.5 ± 0.6 kcal/mol